Easiest reactions found, calculated (gas phase, electronic energies; relative to separate molecules)

NO.O=CC1=CC(=O)C=CC1=O

| product | barrier (kcal/mol) | reaction energy (kcal/mol) |
|---|---|---|
| NOC1C(=O)C=CC(=O)/C1=C/O | 18 ± 1 | -12 ± 1 |
| O=CC1(NO)CC(=O)C=CC1=O | 76 ± 2 | -14 ± 1 |